Calculated reactions, lowest barriers found (gas phase, electronic energies; reactants and products apart)

From Br.CCCl
  CCBr.Cl   ΔE -9 ± 1 kJ/mol   activation energy 230 ± 1 kJ/mol
  CC(Cl)Br.[H][H]   ΔE +77 ± 1 kJ/mol   activation energy 350 ± 8 kJ/mol
  C.ClCBr   ΔE +26 ± 1 kJ/mol   activation energy 350 ± 1 kJ/mol

From Br.CC(C)C(C)Cl
  CC(C)C(C)Br.Cl   ΔE -9 ± 2 kJ/mol   activation energy 189 ± 2 kJ/mol
  C[C@H](Cl)[C@H](C)CBr.[H][H]   ΔE +70 ± 2 kJ/mol   activation energy 386 ± 2 kJ/mol